Computed reactions and barriers (electronic energies, gas phase; products apart; closed-shell steps only; ±2 kJ/mol)

reactant: CC/[N:3]=C(\C)[O:1][CH3:2]
product: CC[N:3](C(C)=[O:1])[CH3:2]
bonds: broken O1–C2; formed C2–N3
reaction energy: -72 kJ/mol
barrier: 233 kJ/mol

reactant: CO/C(C)=[N:1]/[CH2:2][CH3:3]
product: COC(C)=[NH:1].[CH2:2]=[CH2:3]
bonds: broken N1–C2, C3–H4; formed N1–H4
reaction energy: 81 kJ/mol
barrier: 313 kJ/mol

reactant: CC/[N:3]=[C:1](\C)O[CH3:2]
product: CC[NH:3][C:1]1(C)O[CH2:2]1
bonds: broken C2–H4; formed C1–C2, N3–H4
reaction energy: 67 kJ/mol
barrier: 315 kJ/mol

reactant: CC/N=[C:2](\[CH3:1])[O:3]C
product: CCN=[C:2]=[CH2:1].C[OH:3]
bonds: broken C1–H4, C2–O3; formed O3–H4
reaction energy: 159 kJ/mol
barrier: 335 kJ/mol

reactant: CO/C(=N/[CH2:2][CH3:3])[CH3:1]
product: COC(N=[CH2:2])=[CH2:1].[CH4:3]
bonds: broken C1–H4, C2–C3; formed C3–H4
reaction energy: 126 kJ/mol
barrier: 348 kJ/mol